Computed barriers and reaction energies (electronic energies, gas phase; products apart; closed-shell steps only)

CC/C(=C(\C#N)[CH3:3])[CH2:1][CH:2]=O>>CCC(C(C#N)=[CH2:3])=[CH2:1].O=[CH2:2]
broken C1–C2, C3–H4; formed C2–H4
barrier 287 ± 3 kJ/mol; energy change 128 ± 3 kJ/mol

C[CH2:1]/C(C[CH:2]=[O:3])=[C:4](/C)C#N>>C/[CH:1]=C1\C[CH2:2][O:3][C:4]1(C)C#N
broken C1–H5; formed C2–H5, O3–C4
barrier 317 ± 9 kJ/mol; energy change 12 ± 3 kJ/mol

CC/C([CH2:1]C=O)=[C:2](/C)C#N>>CC/C(=[CH:1]\C=O)[CH:2](C)C#N
broken C1–H3; formed C2–H3
barrier 342 ± 3 kJ/mol; energy change 7 ± 3 kJ/mol

C/C(C#[N:3])=[C:2](\CC=O)C[CH3:1]>>CC(=C=[NH:3])[C:2]1(CC=O)C[CH2:1]1
broken C1–H4; formed C1–C2, N3–H4
barrier 370 ± 9 kJ/mol; energy change 145 ± 3 kJ/mol